Easiest reactions found, calculated (electronic energies, gas phase; products apart; machine-learned potential, ±0.6 kcal/mol)

**CCC(=C=CS)CF**

| product | barrier (kcal/mol) | reaction energy (kcal/mol) | kind |
|---|---|---|---|
| CC/C(=C/C=S)CF | 47.0 | -15.5 | [1,3] hydrogen shift |
| CC/C(=C\C=S)CF | 47.1 | -16.2 | [1,3] hydrogen shift |
| CCC(CF)C1=CS1 | 57.0 | 16.6 |  |
| C#C/C(=C\C)CF.S | 64.0 | 18.6 | loss of hydrogen sulfide |
| C=C(C#CS)CC.F | 65.0 | 10.2 | loss of hydrogen fluoride |
| CC.FCC#CC=S | 83.5 | 25.5 | loss of ethane |
| CCC#CC=S.CF | 84.5 | 23.0 | loss of fluoromethane |
| C=C(CF)/C(C)=C\S | 90.0 | -12.9 | [1,3] shift of a group |